Computed reactions, easiest found (electronic energies, gas phase; from a machine-learned potential, ±3 kJ/mol)

Reactions of C[SiH2]C/C(CN)=N\C#N
  C=C(CN)N=C=N[SiH2]C   barrier 168 kJ/mol, ΔE -31 kJ/mol  ([1,5] shift of a group)
  C[Si@H]1C[C@@H](CN)N=C=N1   barrier 243 kJ/mol, ΔE -46 kJ/mol
  C[SiH2]/C=C(/CN)N=C=N   barrier 246 kJ/mol, ΔE 47 kJ/mol  ([1,5] hydrogen shift)
  C[Si@H]1C[C@H](CN)N=C=N1   barrier 247 kJ/mol, ΔE -40 kJ/mol
  C[SiH]1CC(CN)=NC=N1   barrier 274 kJ/mol, ΔE -86 kJ/mol